Isomers by computed energy, kcal/mol (electronic energies, gas phase; best shapes found; from a machine-learned potential, ±0.6 kcal/mol)

CCC1=NCNCC1 < CCC1=CCNCN1 < C1CC2(CC2)NCN1 < C=NCCC1(N)CC1 < C=NC1(CCN)CC1 < C=CC1(NCN)CC1 < C=NCNC1(C)CC1 < [CH-]1CNC[NH2+]C12CC2
0, 4, 15, 29, 30, 32, 33, 88